Calculated start, saddle point and product (gas phase, no zero-point energy; from a machine-learned potential, ±0.6 kcal/mol)

CCC#CC(C)(C)CN → C=N.CCC=C=C(C)C

Start (Å)
C -3.22 1.82 -0.01
C -2.33 1.32 -1.15
C -1.08 0.72 -0.65
C -0.07 0.25 -0.18
C 1.16 -0.35 0.36
C 0.81 -1.26 1.54
C 2.11 0.75 0.82
C 1.85 -1.16 -0.77
N 1.07 -2.20 -1.40
H -2.71 2.58 0.57
H -3.48 1.00 0.66
H -4.14 2.24 -0.41
H -2.08 2.14 -1.82
H -2.86 0.58 -1.74
H 0.12 -2.04 1.24
H 0.35 -0.68 2.34
H 1.72 -1.72 1.93
H 2.37 1.41 -0.01
H 3.03 0.31 1.20
H 1.66 1.35 1.61
H 2.16 -0.45 -1.54
H 2.75 -1.60 -0.35
H 0.19 -1.82 -1.74
H 0.84 -2.93 -0.74

Saddle point (Å), 51.8 kcal/mol above the start
C -3.15 1.15 -0.26
C -2.23 0.66 -1.38
C -0.90 0.23 -0.88
C -0.09 0.41 0.08
C 1.05 0.08 0.75
C 0.93 -0.82 1.96
C 2.21 1.04 0.80
C 1.71 -1.23 -0.82
N 0.76 -1.60 -1.68
H -2.70 1.99 0.26
H -3.33 0.36 0.46
H -4.11 1.47 -0.67
H -2.08 1.45 -2.12
H -2.69 -0.16 -1.91
H 0.16 -1.59 1.80
H 0.65 -0.25 2.85
H 1.88 -1.31 2.17
H 2.25 1.67 -0.08
H 3.15 0.49 0.88
H 2.14 1.69 1.68
H 2.41 -0.49 -1.18
H 2.06 -1.92 -0.06
H -0.18 -0.66 -1.55
H 0.28 -2.43 -1.33

Product (Å), 21.1 kcal/mol from the start
C -2.62 1.55 -0.11
C -2.16 0.79 -1.34
C -0.84 0.09 -1.17
C -0.11 0.14 -0.09
C 0.64 0.18 0.99
C 0.49 -0.81 2.10
C 1.71 1.23 1.17
C 2.11 -1.81 -1.34
N 1.43 -2.36 -2.27
H -1.91 2.32 0.16
H -2.72 0.87 0.74
H -3.59 2.01 -0.28
H -2.08 1.48 -2.19
H -2.91 0.05 -1.63
H -0.28 -1.55 1.88
H 0.23 -0.30 3.03
H 1.44 -1.33 2.28
H 1.75 1.91 0.32
H 2.69 0.76 1.28
H 1.53 1.81 2.08
H 2.62 -0.87 -1.56
H 2.23 -2.21 -0.34
H -0.47 -0.50 -2.01
H 1.01 -3.22 -1.92

Changing bonds at start, saddle and product (Å; atoms numbered as listed): C5–C8 1.55, 2.15, 3.40; N9–H23 1.01, 1.34, 2.67; C3–H23 3.05, 1.32, 1.09


CN1C[C@H](N)[C@H](N)C1 → CN1C=CC(N)C1.N (loss of ammonia)

Start (Å)
C -1.87 0.47 1.68
N -0.93 0.36 0.59
C 0.46 0.59 0.98
C 1.31 -0.17 -0.05
N 2.32 0.68 -0.64
C 0.26 -0.83 -0.99
N -0.14 -0.04 -2.15
C -0.93 -0.95 -0.05
H -1.66 -0.27 2.48
H -1.82 1.46 2.12
H -2.88 0.30 1.32
H 0.69 1.66 0.98
H 0.65 0.21 1.99
H 1.84 -0.98 0.46
H 2.93 0.15 -1.25
H 1.89 1.40 -1.21
H 0.61 -1.79 -1.35
H 0.65 0.17 -2.74
H -0.54 0.84 -1.83
H -1.86 -1.14 -0.57
H -0.75 -1.76 0.68

Saddle point (Å), 75.2 kcal/mol above the start
C -1.88 0.50 1.62
N -0.85 0.30 0.63
C 0.49 0.45 1.16
C 1.38 -0.07 0.02
N 2.04 1.04 -0.66
C 0.39 -0.97 -0.76
N -0.18 -0.30 -2.01
C -0.90 -1.05 0.02
H -1.78 -0.21 2.46
H -1.83 1.52 2.03
H -2.86 0.35 1.16
H 0.73 1.48 1.42
H 0.63 -0.18 2.06
H 2.17 -0.71 0.42
H 2.48 0.76 -1.53
H 1.40 1.80 -0.85
H 0.81 -1.92 -1.08
H 0.15 -0.65 -2.91
H -0.11 0.71 -1.97
H -1.19 -0.65 -1.63
H -0.87 -1.83 0.80

Product (Å), 7.4 kcal/mol from the start
C -1.54 0.67 2.76
N -0.90 0.58 1.46
C 0.56 0.60 1.49
C 0.98 -0.06 0.18
N 1.20 0.94 -0.87
C -0.21 -0.96 -0.07
N 1.02 -0.73 -3.71
C -1.24 -0.52 0.66
H -1.21 -0.13 3.44
H -1.32 1.63 3.21
H -2.62 0.60 2.64
H 0.95 1.61 1.59
H 0.91 -0.01 2.34
H 1.92 -0.61 0.29
H 1.34 0.48 -1.76
H 0.35 1.49 -0.97
H -0.26 -1.72 -0.84
H 1.08 -0.12 -4.52
H 0.03 -0.90 -3.55
H 1.43 -1.61 -3.99
H -2.26 -0.86 0.65

Bond lengths, start to saddle to product (Å; atoms in order): C6–N7 1.45, 1.53, 3.85; C8–H20 1.09, 1.72, 5.47; N7–H20 2.58, 1.13, 1.01


CC(N)(C=O)C(O)(O)NC[SiH3] → CC(N)(C=O)C(=O)O.NC[SiH3]

Start (Å)
C -2.39 -0.03 -0.83
C -0.94 -0.42 -1.04
N -0.29 0.56 -1.90
C -0.93 -1.82 -1.64
O -0.76 -2.03 -2.82
C -0.15 -0.47 0.28
O 1.12 -1.00 -0.04
O -0.72 -1.38 1.19
N -0.11 0.83 0.87
C 0.93 1.03 1.89
Si 2.74 1.03 1.29
H -2.90 0.04 -1.79
H -2.45 0.94 -0.33
H -2.91 -0.77 -0.22
H -0.79 0.60 -2.78
H 0.64 0.23 -2.13
H -1.15 -2.65 -0.94
H 1.35 -1.63 0.65
H -1.31 -0.87 1.75
H -0.02 1.50 0.11
H 0.80 0.29 2.67
H 0.74 1.99 2.36
H 3.39 -0.30 1.39
H 3.50 1.96 2.15
H 2.80 1.52 -0.10

Saddle point (Å), 32.4 kcal/mol above the start
C -2.33 -0.05 -0.94
C -0.86 -0.45 -1.02
N -0.11 0.59 -1.70
C -0.81 -1.80 -1.73
O -0.45 -1.93 -2.87
C -0.27 -0.67 0.38
O 1.03 -1.18 0.22
O -1.03 -1.36 1.25
N -0.25 0.65 1.16
C 0.96 0.95 1.93
Si 2.62 1.03 1.00
H -2.73 0.08 -1.94
H -2.45 0.89 -0.40
H -2.91 -0.82 -0.42
H -0.49 0.70 -2.64
H 0.84 0.28 -1.83
H -1.16 -2.66 -1.13
H 1.12 -1.84 0.91
H -1.05 -0.12 1.72
H -0.52 1.44 0.56
H 1.04 0.19 2.72
H 0.79 1.90 2.44
H 3.43 -0.18 1.21
H 3.36 2.17 1.60
H 2.42 1.31 -0.43

Product (Å), -2.2 kcal/mol from the start
C -2.35 -0.67 -0.69
C -0.92 -0.96 -1.15
N -0.26 0.26 -1.56
C -1.02 -1.99 -2.28
O -0.73 -1.74 -3.42
C -0.17 -1.66 -0.03
O 1.15 -1.42 -0.08
O -0.67 -2.42 0.75
N -0.18 1.20 1.46
C 0.94 1.98 2.01
Si 2.59 1.34 1.39
H -2.89 -0.17 -1.49
H -2.33 -0.03 0.19
H -2.87 -1.59 -0.44
H -0.64 0.54 -2.46
H 0.72 0.08 -1.71
H -1.43 -2.98 -1.99
H 1.55 -1.89 0.66
H -1.05 1.55 1.81
H -0.21 1.27 0.45
H 0.94 1.87 3.10
H 0.88 3.05 1.80
H 2.83 -0.04 1.87
H 3.67 2.21 1.90
H 2.63 1.34 -0.08

Changing bonds at start, saddle and product (Å; atoms numbered as listed): C6–N9 1.43, 1.53, 3.22; O8–H19 0.96, 1.33, 4.12; N9–H19 2.26, 1.24, 1.01